Calculated barriers (gas phase, electronic energies; relative to separate molecules; closed-shell steps only; from a machine-learned potential)

Reactions of C1CS1.C=C/C=C/OC
  C/[O+]=C/C=C\CCC[S-]   activation energy 149 ± 3 kJ/mol
  CO/C=C/C=C\CCS   activation energy 247 ± 9 kJ/mol


Reactions of C=COC.CCC1CS1
  CC[C@H]1S[C@@H]1CCOC   activation energy 380 ± 3 kJ/mol
  CCC1(CCOC)CS1   activation energy 397 ± 3 kJ/mol


Reactions of C[C@H]1CC[C@H]2OC[C@H]2O1
  C=COC(C)CCC=O   activation energy 270 ± 2 kJ/mol
  C[C@H]1CC=C[C@@H](CO)O1   activation energy 272 ± 2 kJ/mol
  C=O.CC1CCC=CO1   activation energy 272 ± 8 kJ/mol
  C=CCC[C@H]1OC[C@H]1O   activation energy 281 ± 2 kJ/mol
  C[C@H](O)CC[C@@H]1C=CO1   activation energy 314 ± 2 kJ/mol
  O[C@@H]1CC[C@@H]2CC[C@H]1O2   activation energy 376 ± 2 kJ/mol
  C=CC(C)OC1COC1   activation energy 408 ± 2 kJ/mol
  C[C@H]1CC[C@H]2[OH+]C[C-]2O1   activation energy 413 ± 2 kJ/mol


Reactions of C=C1OCNNC1(C)F
  C=C1OCN=[NH+][C-]1C.F   activation energy 134 ± 3 kJ/mol
  C=C1OCNN=C1C.F   activation energy 159 ± 3 kJ/mol
  C=C1NNCOC1=C.F   activation energy 163 ± 3 kJ/mol
  C=NNC(C)(F)C(C)=O   activation energy 184 ± 3 kJ/mol
  C=NNC(C)(F)C(=C)O   activation energy 220 ± 3 kJ/mol
  CC1(F)NNCCC1=O   activation energy 223 ± 3 kJ/mol
  C=C1O[CH-]N[NH2+]C1(C)F   activation energy 332 ± 3 kJ/mol
  C=C(F)C(=C)OCNN   activation energy 352 ± 3 kJ/mol
  C#CC(C)(F)NNCO   activation energy 370 ± 3 kJ/mol


Reactions of C=CC(=C)OC.CN(C)C1CS1
  C=C/C(C)=[O+]\C.CN(C)/C=C\[S-]   activation energy 223 ± 9 kJ/mol
  C/C=C(\CCN(C)C1CS1)OC   activation energy 233 ± 9 kJ/mol
  COC1=CCCC(N(C)C)SC1   activation energy 246 ± 4 kJ/mol


Reactions of C=COC.OCCC1CS1
  CO[C@H](C)OCC[C@H]1CS1   activation energy 189 ± 3 kJ/mol
  CO[C@H](C)[C@@H](O)C[C@@H]1CS1   activation energy 380 ± 3 kJ/mol


Reactions of Br.COC(=O)C1CS1
  CO.O=C(Br)C1CS1   activation energy 104 ± 2 kJ/mol
  COC(=O)C(Br)CS   activation energy 144 ± 2 kJ/mol


Reactions of C=P(C)(C)C.CC1CS1
  CC1CCP(C)(C)(C)S1   activation energy 169 ± 3 kJ/mol
  CC1CSP(C)(C)(C)C1   activation energy 186 ± 3 kJ/mol